Calculated reactions and barriers (gas phase, electronic energies; products in contact; closed-shell steps only; ±0.6 kcal/mol)

C[CH:1](C[CH2:2][OH:3])[Br+]CO>>C[C:1]1([Br+]CO)C[CH2:2]1.[OH2:3]
broken C1–H4, C2–O3; formed C1–C2, O3–H4
barrier 96.5 kcal/mol, energy change 14.7 kcal/mol